Isomers by computed energy, kcal/mol (electronic energies, gas phase; best shapes found; from a machine-learned potential)

CCOC(C=O)N(C)N < CCO/C(=C/O)N(C)N < CCO[C@H]1[C@H](O)NN1C
0, 7 ± 1, 8 ± 1

C=C=C/C(C)=C(\C)F < C=C=CC(C)C(=C)F < C=C(F)C1(C)C=C1C < C[C@@]12[C@H]3C[C@]1(F)[C@]32C
0, 6 ± 1, 21 ± 1, 35 ± 1

C=C=C(CF)CF < FCC#CCCF < C=C1CC1(F)CF
0, 1 ± 1, 7 ± 1

C/C=C(/C=O)C(C)Cl < C/C=C(\C=O)C(C)Cl < C[C@H](Cl)C1=CO[C@H]1C
0, 1 ± 1, 24 ± 1

CCC(=S)NC=C=N < C#CNSC(=N)CC < C#CNS/C(N)=C/C < CCC(=N)S12=CC1N=2
0, 27 ± 1, 33 ± 1, 48 ± 1

CC(N)(O)/N=C/O < C/C(N)=[N+](/[O-])CO < CC1(N)ON1CO < CC(=[NH2+])O[N-]CO
0, 42 ± 1, 53 ± 1, 69 ± 1

N[C@H]1CCOC[C@@H]1CCO < CC[C@H](N)[C@H](C=O)CCO < C[C@H](CCO)[C@@H](N)CC=O < C=C[C@H](N)[C@H](CO)CCO < CCOCC(C=N)CCO < N=CCCOCCCCO
0, 1 ± 1, 3 ± 1, 11 ± 1, 15 ± 1, 17 ± 1

CN(C)CC(N)(N)F < CNCC(N)(F)NC < CN(C)C(N)(F)CN
0, 2 ± 1, 3 ± 1

C=PC1CNC(=S)S1 < C1PC2CN=C(S1)S2 < [S-]CPC1CN=C=[S+]1
0, 22 ± 1, 70 ± 2

CO/N=C(\F)P(C)C < CON(C)/C(F)=P/C < CON([C]F)P(C)C
0, 20 ± 1, 30 ± 1